Isomers, calculated energies in kJ/mol (electronic energies, gas phase; best shapes found)

| isomer | energy |
|---|---|
| C[C@]1(F)S[C@H]2C[C@@H]1CCC2=N | 0 |
| C[C@]1(F)SCC[C@@H]1CCC#N | 11 ± 3 |
| C[C@]1(F)S[C@H]2C[C@@H]1CC=C2N | 14 ± 3 |
| N=C1CC[C@H]2C[C@@H]1SC[C@@H]2F | 20 ± 3 |
| C=C(F)[C@H]1CCC(=N)[C@@H](S)C1 | 86 ± 3 |

| isomer | energy |
|---|---|
| NC(F)=C(Cl)Cl | 0 |
| N/C(Cl)=C(\F)Cl | 13 ± 2 |
| F[C@]1(Cl)N[C@@H]1Cl | 60 ± 2 |

| isomer | energy |
|---|---|
| C[C@H]1CO[C@@H](Cl)[C@@H]1F | 0 |
| C[C@@H](CCl)[C@@H](F)C=O | 20 ± 2 |
| C=C(C)[C@@H](F)[C@@H](O)Cl | 37 ± 2 |

| isomer | energy |
|---|---|
| CCC/N=C(\C)F | 0 |
| C/C=N/C(C)CF | 25 ± 2 |
| C=CCNC(C)F | 33 ± 2 |
| C[C@H](F)N1C[C@H]1C | 68 ± 2 |

| isomer | energy |
|---|---|
| CC1(O)CC(=O)NO1 | 0 |
| CC(=O)CC(=O)NO | 4 ± 2 |
| CC(=O)C/C(O)=N/O | 19 ± 2 |
| C=C(O)CC(=O)NO | 50 ± 2 |
| CC(=O)/C=C(/O)NO | 64 ± 2 |

| isomer | energy |
|---|---|
| C1=CN2CN(C1)SN2 | 0 |
| N=S1C2C=NCN1C2 | 45 ± 2 |
| [S-]NN1C=CC=[NH+]C1 | 52 ± 9 |
| C=[N+]([S-])C/C=C\N=N | 80 ± 3 |
| C1C2CN3CN1N=S23 | 87 ± 2 |
| N=[S+]N1CC=C[N-]C1 | 89 ± 9 |

| isomer | energy |
|---|---|
| CC1ON=C(N)CS1 | 0 |
| NC1=NOCCSC1 | 13 ± 2 |
| CC1ONC(=N)CS1 | 26 ± 2 |
| C=CSC/C(N)=N\O | 41 ± 2 |
| C=CO/N=C(/N)CS | 65 ± 2 |
| CSC(C)ON=C=N | 114 ± 2 |
| C=CSCC(N)N=O | 136 ± 2 |
| CC1[OH+][N-]C(N)=CS1 | 234 ± 2 |

| isomer | energy |
|---|---|
| N/C=C\SCC(=O)F | 0 |
| N[C@H](F)[C@H]1SCC1=O | 28 ± 2 |
| N/C(F)=C/SCC=O | 76 ± 2 |
| NC(F)C1=C(O)CS1 | 80 ± 2 |

| isomer | energy |
|---|---|
| COC(C)C(=O)SC | 0 |
| COC(=S)C(C)OC | 62 ± 2 |
| CO/C(C)=C(/S)OC | 134 ± 2 |
| C/C=C(/OC)SOC | 166 ± 2 |
| CO[C@H]1C[C@]1(S)OC | 175 ± 2 |

| isomer | energy |
|---|---|
| O=C(Cc1cccs1)NO | 0 |
| O/N=C(/O)Cc1cccs1 | 28 ± 3 |
| O=C1CC2(CC=CS2)ON1 | 51 ± 3 |
| O=C1CC2(CC=CS2)N1O | 100 ± 3 |
| [O-]/C(CC1C=CC=[S+]1)=N\O | 234 ± 9 |